[2+2] cycloaddition: 6 computed examples (electronic energies, gas phase; relative to separate molecules; closed-shell steps only; machine-learned potential)

(barrier, reaction energy; kcal/mol)
OB(O)/C=C/CCl.c1ccoc1>>OB(O)[C@H]1[C@H](CCl)[C@H]2C=CO[C@H]21  74.6 ± 0.9  -8.7 ± 0.8
BO.Cl/C=C\CCl>>ClC[C@H]1[OH+][BH2-][C@H]1Cl  37.1 ± 0.5  +15.8 ± 0.5
C=P(C)(C)C.ClC/C=C/c1cccs1>>CP1(C)(C)CC(CCl)C1c1cccs1  15.2 ± 1.1  -13.9 ± 1.0
BO.C=CCCl>>ClCC1[BH2-][OH+]C1  36.5 ± 0.4  +17.1 ± 0.4
BO.FC/C=C/CCl>>FC[C@H]1[OH+][BH2-][C@@H]1CCl  34.6 ± 0.6  +14.0 ± 0.6
BO.Cl/C=C\CCl>>ClC[C@H]1[BH2-][OH+][C@H]1Cl  38.7 ± 0.5  +15.8 ± 0.5